Calculated reactions, lowest barriers found (gas phase, no zero-point energy; products apart, ions in contact)

product, barrier, reaction energy (kcal/mol)

Start: CC(C)(N)OCS
C=S.CC(C)(N)O	37.3 ± 0.5	16.2 ± 0.5
CC(C)=N.OCS	46.4 ± 0.5	12.5 ± 0.5
C=C(C)OCS.N	75.8 ± 0.5	17.7 ± 0.5
CC(C)(N)OC=S.[H][H]	81.2 ± 0.5	19.1 ± 0.5
C=O.CC(C)=[NH2+].[SH-]	84.5 ± 2.1	76.1 ± 2.1
C.CC(=N)OCS	88.8 ± 0.5	4.5 ± 0.5